Computed reactant, transition state and product (gas phase, no zero-point energy; machine-learned potential, ±0.7 kcal/mol)

NC[C@](F)(/C=N/S)[C@@H](O)NN → NC[C@]1(F)[C@@H](NS)NN[C@@H]1O

Reactant (Å):
N -2.06 1.93 0.84
C -1.23 1.55 -0.30
C -0.11 0.63 0.17
F 0.60 1.32 1.13
C 0.79 0.30 -0.98
N 2.02 0.64 -0.98
S 2.91 0.17 -2.35
C -0.67 -0.64 0.85
O -1.52 -1.33 -0.04
N 0.41 -1.45 1.36
N 0.96 -2.27 0.31
H -1.55 2.56 1.44
H -2.89 2.41 0.52
H -1.84 1.00 -1.02
H -0.77 2.39 -0.81
H 0.32 -0.25 -1.81
H 4.04 0.77 -1.97
H -1.26 -0.30 1.69
H -0.93 -1.86 -0.58
H 0.07 -2.04 2.11
H 1.96 -2.14 0.30
H 0.77 -3.24 0.49

Transition state (Å), 46.6 kcal/mol above it:
N -1.70 2.16 0.71
C -0.89 1.47 -0.28
C -0.10 0.38 0.39
F 0.67 0.97 1.38
C 0.82 -0.42 -0.56
N 2.19 -0.05 -0.63
S 2.86 -0.12 -2.19
C -0.91 -0.72 1.08
O -1.95 -1.23 0.27
N 0.12 -1.71 1.40
N 1.02 -1.70 0.27
H -1.10 2.67 1.35
H -2.30 2.83 0.27
H -1.55 1.02 -1.03
H -0.17 2.11 -0.81
H 0.32 -0.61 -1.52
H 2.92 1.18 -2.51
H -1.38 -0.37 1.99
H -1.64 -1.31 -0.64
H -0.30 -2.62 1.49
H 2.14 -1.23 0.26
H 0.96 -2.54 -0.31

Product (Å), at -5.0 kcal/mol:
N -1.79 2.05 0.80
C -1.02 1.39 -0.24
C -0.12 0.35 0.38
F 0.66 1.01 1.33
C 0.81 -0.38 -0.63
N 2.12 0.22 -0.62
S 3.24 -0.58 -1.64
C -0.81 -0.81 1.11
O -1.99 -1.25 0.47
N 0.28 -1.75 1.12
N 0.78 -1.80 -0.24
H -1.18 2.61 1.38
H -2.47 2.67 0.40
H -1.71 0.90 -0.93
H -0.38 2.06 -0.83
H 0.42 -0.29 -1.64
H 3.49 0.46 -2.44
H -1.10 -0.53 2.12
H -1.80 -1.47 -0.44
H 0.02 -2.68 1.42
H 2.48 0.27 0.32
H 0.10 -2.28 -0.83

Changing bonds at start, saddle and product (Å; atoms numbered as listed): N11–H21 1.01, 1.21, 2.74; C5–N11 2.87, 1.53, 1.48; N6–H21 3.06, 1.48, 1.01


O=C[C@@]12C[C@@H](C=C1S)O2 → O=C[C@@]12CC=C[C@]1(S)O2 ([1,3] shift of a group)

Reactant (Å):
O -0.73 -2.35 -1.07
C 0.14 -1.52 -1.21
C 0.20 -0.27 -0.40
C -0.61 1.01 -0.74
C 0.60 1.56 0.06
C 0.36 0.97 1.45
C 0.06 -0.31 1.14
S -0.29 -1.67 2.15
O 1.41 0.51 -0.58
H 0.93 -1.63 -1.97
H -1.60 1.11 -0.31
H -0.57 1.25 -1.80
H 1.00 2.56 -0.05
H 0.42 1.47 2.40
H -0.82 -2.42 1.18

Transition state (Å), 25.3 kcal/mol above it:
O 1.78 2.10 0.32
C 1.74 0.90 0.15
C 0.51 0.08 -0.11
C 0.26 -1.17 0.73
C -0.94 -1.48 -0.14
C -1.74 -0.34 -0.28
C -0.87 0.74 -0.17
S -1.27 2.38 -0.37
O 0.61 -0.52 -1.37
H 2.67 0.30 0.12
H 1.09 -1.86 0.61
H -0.01 -1.05 1.78
H -1.27 -2.48 -0.39
H -2.75 -0.31 -0.65
H -0.03 2.83 -0.14

Product (Å), at -20.9 kcal/mol:
O 1.95 2.07 0.21
C 1.59 1.00 0.64
C 0.63 0.10 -0.04
C 0.40 -1.32 0.41
C -1.04 -1.57 0.07
C -1.64 -0.49 -0.45
C -0.66 0.62 -0.59
S -1.26 2.29 -0.54
O 0.43 0.31 -1.45
H 1.94 0.64 1.62
H 1.07 -2.02 -0.11
H 0.59 -1.42 1.48
H -1.51 -2.53 0.20
H -2.67 -0.41 -0.76
H -0.04 2.84 -0.61

Changing bonds at start, saddle and product (Å; atoms numbered as listed): C5–O9 1.47, 2.19, 2.83; C7–O9 2.34, 2.29, 1.42